Calculated reaction energies (gas phase, electronic energies; reactants and products apart; from a machine-learned potential, ±0.6 kcal/mol)

reaction, reaction energy (kcal/mol)
B1CSNP1.O=CC1=C(S)C1>>SC1CC12C=[O+][BH-]1CSNP12,-72.6
C=CC(C)=C=C(C)Br>>CC#C/C(C)=C\CBr,-2.8
C=CC(C)=C=C(C)Br>>CC1=CC/C1=C(\C)Br,-6.1
C=CC(C)=C=C(C)Br>>C=C/C(C)=C\C(=C)Br,-10.4
C=CC(C)=C=C(C)Br>>C#C.CC#CC(C)Br,42.9
C=CC(C)=C=C(C)Br>>CC/C=C(/C)C#CBr,8.8
CCBC=C=S.COC(=O)CF>>CCB(C=C=S)OC(CF)OC,-37.2